Calculated barriers (gas phase, no zero-point energy)

NC1=CB(N=S)CS1
- [NH2+]=C1C[B-](N=S)=CS1: barrier 54.4 ± 2.1 kcal/mol
- N=C1C=[B-](N=S)C[SH+]1: barrier 68.2 ± 2.1 kcal/mol
- N=C1CB(N=S)CS1: barrier 68.8 ± 2.1 kcal/mol
- N=C=CB(CS)N=S: barrier 71.0 ± 2.1 kcal/mol

OC1=NOCC=C1Br
- C=C/C(Br)=C(/O)N=O: barrier 34.8 ± 0.6 kcal/mol
- O=C1NOCC=C1Br: barrier 40.2 ± 0.6 kcal/mol
- OC1=C(Br)C=CON1: barrier 49.4 ± 0.6 kcal/mol
- OC1=C(Br)CC2ON12: barrier 63.5 ± 0.6 kcal/mol
- OC1=NO[C@H]2C[C@@]12Br: barrier 64.2 ± 0.6 kcal/mol